Isomers by computed energy, kJ/mol (gas phase, electronic energies; best shapes found)

| isomer | energy |
|---|---|
| CPOC(=O)C1=C(C)CCC1 | 0 |
| C=CC/C(C)=C\C(=O)OPC | 83 ± 3 |
| C=C1CCC/C1=C(/O)OPC | 116 ± 3 |
| C=CCC(C)=C=C(O)OPC | 263 ± 3 |
| C=CC/C(C)=C\[C-](O)/[O+]=P\C | 279 ± 9 |

---

| isomer | energy |
|---|---|
| CC[C@@H]1C[C@]1(N)C(=O)F | 0 |
| CCC1COC(F)=C1N | 59 ± 3 |
| CCCCOC(F)=C=N | 197 ± 3 |